Isomers, calculated energies in kJ/mol (gas phase, no zero-point energy; best shapes found; machine-learned potential, ±2 kJ/mol)

| isomer | energy |
|---|---|
| CCC1=C(C#N)C=NC1C | 0 |
| CCC1(C)C=NC=C1C#N | 20 |
| CCC1(C#N)C=NC=C1C | 34 |
| CCC1=CN=CC1(C)C#N | 36 |
| C[C@@H]1[C@@H]2N=C[C@@H](C#N)[C@]12C | 74 |
| CC[C@@]12C[C@@H]1N=C[C@H]2C#N | 75 |

| isomer | energy |
|---|---|
| C/C(Cl)=C/CC(=O)O | 0 |
| CC1=CCC(O)(Cl)O1 | 49 |
| C=C=CCC(O)(O)Cl | 155 |

| isomer | energy |
|---|---|
| O=C(O)C/C(=C/CO)C(=O)O | 0 |
| O=C(O)C[C@@H](C(=O)O)[C@@H]1CO1 | 42 |
| O=C1OC(O)(O)C[C@@H]1[C@@H]1CO1 | 76 |
| O=C1C[C@H]([C@@H]2CO2)C(O)(O)O1 | 85 |
| O=C(O)CC(=C(O)O)C1CO1 | 122 |
| O=C(O)[C@H](C=C(O)O)[C@@H]1CO1 | 139 |
| OC1=C(C2CO2)CC(O)(O)O1 | 171 |
| OC1=C[C@H]([C@@H]2CO2)C(O)(O)O1 | 191 |

| isomer | energy |
|---|---|
| CS(=O)/C(=N\C#N)[SiH2]Br | 0 |
| CS[C@@]12NC1=NO[Si@@H]2Br | 99 |
| C/[S+]=C(\N=C=N[O-])[SiH2]Br | 119 |
| CS/C(N=C=NO)=[SiH]/Br | 195 |
| CSC1([SiH2]Br)N=C1N=O | 250 |

| isomer | energy |
|---|---|
| C[C@@]12CN=CC[C@H]1CS2 | 0 |
| C=NCC1(C)SCC1=C | 62 |
| C=N[C@@H]1[C@]2(C)CS[C@]12C | 92 |

| isomer | energy |
|---|---|
| CC(S)C(=O)O | 0 |
| CC(S)=C(O)O | 81 |
| CC1SC1(O)O | 100 |
| OC1(O)CC1S | 159 |